Calculated reactions, lowest barriers found (gas phase, electronic energies; reactants and products apart; closed-shell steps only; from a machine-learned potential)

C#CC(=C)CC(C)=O
1. C=C=C=COC(=C)C; ΔE 1.26 ± 0.01 eV, barrier 2.40 ± 0.02 eV  ([3,3] sigmatropic shift)
2. C=C1CC(=O)CC1=C; ΔE -1.25 ± 0.01 eV, barrier 2.71 ± 0.09 eV
3. C#CC(=C)CC(=C)O; ΔE 0.49 ± 0.01 eV, barrier 3.01 ± 0.01 eV  ([1,3] hydrogen shift)
4. CC12C=C=C(CO1)C2; ΔE 2.66 ± 0.01 eV, barrier 3.47 ± 0.01 eV
5. C=C1C=COC(C)=C1; ΔE -1.22 ± 0.01 eV, barrier 3.63 ± 0.01 eV

CCCC[C@](N)(F)[C@H](O)OC
1. CCCCC(N)(F)C=O.CO; ΔE 0.88 ± 0.03 eV, barrier 2.11 ± 0.03 eV  (loss of methanol)

N#CC/C=C(\[SiH3])C1CC1
1. [SiH3]N1[C]CC=C1C1CC1; ΔE 0.96 ± 0.03 eV, barrier 2.56 ± 0.03 eV
2. C1=N[SiH2]C(C2CC2)=CC1; ΔE -0.82 ± 0.03 eV, barrier 2.75 ± 0.03 eV
3. [SiH3]/C(=C\C1C=N1)C1CC1; ΔE 1.79 ± 0.03 eV, barrier 3.40 ± 0.09 eV
4. N=C1CC1C(=[SiH2])C1CC1; ΔE 2.39 ± 0.03 eV, barrier 3.45 ± 0.03 eV

CCC(=S)P(N)CN
1. C=N.CC/C(S)=P/N; ΔE 1.13 ± 0.02 eV, barrier 1.28 ± 0.02 eV
2. CCC=S.N/C=P/N; ΔE 1.31 ± 0.02 eV, barrier 2.04 ± 0.02 eV
3. C/C=C(/S)P(N)CN; ΔE 0.23 ± 0.02 eV, barrier 2.55 ± 0.03 eV  ([1,3] hydrogen shift)

C=NOC(C)N
1. C=NO.CC=N; ΔE 0.83 ± 0.02 eV, barrier 2.18 ± 0.02 eV
2. CC=N.CN=O; ΔE 1.39 ± 0.02 eV, barrier 2.31 ± 0.02 eV
3. C=CN.C=NO; ΔE 0.96 ± 0.02 eV, barrier 2.46 ± 0.02 eV
4. C=CN.CN=O; ΔE 1.52 ± 0.02 eV, barrier 2.52 ± 0.02 eV

CO/C(=C/B(O)O)C1CC1
1. CC(B(O)O)C(=O)C1CC1; ΔE -1.05 ± 0.03 eV, barrier 3.09 ± 0.03 eV  ([1,3] shift of a group)
2. C=CC/C(=C\B(O)O)OC; ΔE -0.30 ± 0.03 eV, barrier 3.35 ± 0.09 eV
3. CO.OB(O)C=C=C1CC1; ΔE 1.73 ± 0.03 eV, barrier 3.77 ± 0.03 eV  (loss of methanol)

Clc1ccc(/C=C/C2CC2)cc1
1. C=C/C=C\Cc1ccc(Cl)cc1; ΔE -0.27 ± 0.04 eV, barrier 2.43 ± 0.09 eV
2. C/C=C/C=C/c1ccc(Cl)cc1; ΔE -0.55 ± 0.04 eV, barrier 2.61 ± 0.09 eV
3. CCC=C=Cc1ccc(Cl)cc1; ΔE 0.12 ± 0.04 eV, barrier 2.89 ± 0.09 eV

CC1=C2CC12.NC/N=C(/O)S
1. C[C@]1([C@@](O)(S)NCN)C2=C[C@H]21; ΔE -0.16 ± 0.04 eV, barrier 1.48 ± 0.03 eV  (addition)

C=C/C=C/C1CC1
1. C1=CC(C2CC2)C1; ΔE 0.57 ± 0.01 eV, barrier 1.95 ± 0.01 eV  (ring closure (ring of 4))
2. C=C/C=C\CC=C; ΔE -0.13 ± 0.01 eV, barrier 2.55 ± 0.09 eV
3. C=CC=C=CCC; ΔE 0.23 ± 0.01 eV, barrier 2.63 ± 0.09 eV
4. C=C/C=C/CC=C; ΔE -0.18 ± 0.01 eV, barrier 2.76 ± 0.09 eV
5. C/C=C\C1[C@H]2C[C@H]12; ΔE 0.98 ± 0.01 eV, barrier 3.29 ± 0.01 eV
6. C/C=C\C=C1CC1; ΔE 0.44 ± 0.01 eV, barrier 3.45 ± 0.01 eV  ([1,5] hydrogen shift)
7. C/C=C\[C@H]1[C@@H]2C[C@H]12; ΔE 0.90 ± 0.01 eV, barrier 3.48 ± 0.01 eV
8. C/C=C/C=C1CC1; ΔE 0.40 ± 0.01 eV, barrier 4.07 ± 0.01 eV  ([1,5] hydrogen shift)
9. C/C=C/C1[C@H]2C[C@H]12; ΔE 0.85 ± 0.01 eV, barrier 4.48 ± 0.01 eV

CCOC1(O)CCO1
1. CCOC(=O)CCO; ΔE -1.15 ± 0.01 eV, barrier 1.34 ± 0.01 eV
2. CCO.O=C1CCO1; ΔE 0.05 ± 0.01 eV, barrier 1.72 ± 0.01 eV  (loss of ethanol)
3. C=C(O)OCC.C=O; ΔE 0.86 ± 0.01 eV, barrier 2.15 ± 0.01 eV  (retro-[2+2] cycloaddition)
4. C=C.CCOC(=O)O; ΔE -0.52 ± 0.01 eV, barrier 2.26 ± 0.01 eV  (retro-[2+2] cycloaddition)
5. CCOCCC(=O)O; ΔE -1.07 ± 0.01 eV, barrier 2.97 ± 0.01 eV

Br/C=C/C1CC1
1. BrC1C=CCC1; ΔE -1.14 ± 0.02 eV, barrier 2.19 ± 0.09 eV  ([1,3] shift of a group)
2. C=C/C=C\CBr; ΔE -0.42 ± 0.02 eV, barrier 2.56 ± 0.09 eV
3. C=CC/C=C/Br; ΔE -0.19 ± 0.02 eV, barrier 2.71 ± 0.09 eV
4. CCC=C=CBr; ΔE 0.23 ± 0.02 eV, barrier 2.73 ± 0.09 eV
5. C=C(C)/C=C/Br; ΔE -0.49 ± 0.02 eV, barrier 3.11 ± 0.09 eV
6. Br.C#CC1CC1; ΔE 1.35 ± 0.02 eV, barrier 3.16 ± 0.02 eV  (loss of hydrogen bromide)

COCC1(N)CCCO1
1. COCC(=N)CCCO; ΔE 0.34 ± 0.03 eV, barrier 2.29 ± 0.03 eV
2. COC/C(N)=C\CCO; ΔE 0.56 ± 0.03 eV, barrier 2.85 ± 0.03 eV
3. COCC(=O)CCCN; ΔE 0.14 ± 0.03 eV, barrier 3.28 ± 0.03 eV
4. CO[CH-]C1([NH3+])CCCO1; ΔE 3.02 ± 0.03 eV, barrier 3.33 ± 0.03 eV  ([1,3] hydrogen shift)
5. CO.N=C1CCCCO1; ΔE 0.20 ± 0.03 eV, barrier 3.61 ± 0.03 eV  (loss of methanol)
6. C=CCC(N)(O)COC; ΔE 0.34 ± 0.03 eV, barrier 3.76 ± 0.03 eV